Loss of acetaldehyde, calculated (electronic energies, gas phase; products apart; closed-shell steps only)

barrier, reaction energy in kcal/mol
C/C(=C\Cl)OC(C)O | CC(=O)CCl.CC=O | 33.2 ± 0.6 | 2.3 ± 0.6
C=CON(C)C(N)S | C/N=C(\N)S.CC=O | 35.3 ± 0.6 | -38.6 ± 0.6
CC#CN(C)C(C)O | CC=C=NC.CC=O | 36.8 ± 0.6 | 3.2 ± 0.6
COOC(C)O | CC=O.COO | 49.3 ± 0.2 | 17.5 ± 0.2
C=COC(=C=NC)CO | CC=O.CN=C=C=CO | 57.2 ± 0.7 | 5.4 ± 0.6
CCO/C=C(\C)C(O)F | C=C(C)C(O)F.CC=O | 99.9 ± 0.7 | 7.2 ± 0.6